[R]CC(=O)F with hydroxyborane: computed barriers for 9 substituents R (gas phase, no zero-point energy; reactants and products apart; lowest routes found; from a machine-learned potential, ±2 kJ/mol)

R = hydroxy: BO.O=C(F)CO → O=CCO.OBF

R,barrier relative to R = H / kJ/mol,reaction energy / kJ/mol
H,0,-146
fluoro,7,-156
bromo,8,-161
2-furyl,12,-151
difluoromethyl,12,-151
hydroxy,13,-157
trifluoromethoxy,17,-159
chloro,19,-159
fluoromethyl,23,-149
(R = H: 91 kJ/mol)